Loss of ammonia: 12 computed examples (electronic energies, gas phase; products apart; closed-shell steps only; ±0.6 kcal/mol)

(reaction energy, barrier; kcal/mol)
C[C@H](C=N)[C@@](N)(O)ON | CC(C=N)C(=O)ON.N | 1.4 | 34.3
C=C(C(N)=C=N)C(N)O | C=C(C=O)C(N)=C=N.N | 7.0 | 41.0
C[C@]1(CCN)N[C@]1(N)Br | C=C[C@@]1(C)N[C@]1(N)Br.N | 17.4 | 68.1
NNC[C@H](P)[Si@H](N)CO | N.N=C[C@H](P)[Si@H](N)CO | -13.5 | 70.8
NCCCNC(=S)C=S | C=CCNC(=S)C=S.N | 17.3 | 71.3
C[C@@H](C[C@H](C)N)[Si@H](O)CO | C/C=C/[C@H](C)[Si@H](O)CO.N | 13.0 | 72.4
C[C@H](N)[C@H](C)SO | C=CC(C)SO.N | 18.1 | 74.1
NOCCC(Br)=C=O | N.O=C=C(Br)CC=O | -29.8 | 74.6
C[C@]1(OCCl)OCC[C@@H]1N | CC1(OCCl)C=CCO1.N | 16.9 | 75.3
C[C@@H](C[C@H](C)N)[Si@H](O)CO | C=CC[C@H](C)[Si@H](O)CO.N | 14.6 | 75.4
CC/C(C)=C(/C)C(OC)ON | CC/C(C)=C(/C)C(=O)OC.N | -54.1 | 78.5
CCC(C)(N)OCF | C/C=C(/C)OCF.N | 20.1 | 81.7